Isomers, calculated energies in kJ/mol (gas phase, electronic energies; best shapes found; machine-learned potential, ±2 kJ/mol)

C=CCC(=O)C(C)F  0
C/C(F)=C1/CCCO1  5
C=COC(=C)C(C)F  73